Easiest reactions found, calculated (electronic energies, gas phase; closed-shell steps only; machine-learned potential, ±0.7 kcal/mol)

C#CC(=O)C1(C=S)CO1
- C1=CS[C@@H]2OC=1[C@@]21CO1: reaction energy 49.9 kcal/mol; Ea = 63.0 kcal/mol
- C#CC(=O)C(=C=S)CO: reaction energy -19.4 kcal/mol; Ea = 71.9 kcal/mol